Isomers, calculated energies in eV (gas phase, electronic energies; best shapes found; ±0.02 eV)

C#CCCOS(=O)(=O)O  0.00
O=CC1=S(=O)(O)OCC1  0.50
C#CCC[OH+]S(=O)(=O)[O-]  0.60

---

O=S(=O)(O)OCc1ccc(F)cc1  0.00
O=S(=O)([O-])[OH+]Cc1ccc(F)cc1  0.61
O=S(=O)(O)OCC1=CCC(F)=C=C1  3.27

---

CCC1=NCOC1C  0.00
C/C=C(CC)\N=C\O  0.19
C=C/C(CC)=N\CO  0.74
C=C/C(=C\C)NCO  0.81
C=N/C(=C\CO)CC  0.92

---

C=C1CCCC(C)S1  0.00
C[C@@H]1CCC[C@@]12CS2  0.12
C/C=C/CCC(C)=S  0.72
C/C=C\CCC(C)=S  0.78
C=CCCCC(C)=S  0.81
C=CCCCC(=C)S  1.01
C=C=CCCC(C)S  1.47
C#CCCCC(C)S  1.50

---

CC(=O)NOC(C)=O  0.00
CC(=O)O/N=C(/C)O  0.14
CC(=O)O/N=C(\C)O  0.27
C=C(O)NOC(C)=O  0.87
C=C(O)ONC(C)=O  1.06
C=C1NOC(C)(O)O1  1.18
CC(=N)OOC(C)=O  1.52

---

C=C1C(=O)C(C)(C)N1S  0.00
C=C(C)[N+](=S)/C(C)=C/[O-]  0.10
CC1=C([O-])CC(C)=[N+]1S  0.27
C=C(C)N(S)C(C)=C=O  0.55